Calculated relative energies of isomers, eV (electronic energies, gas phase; best shapes found; from a machine-learned potential)

isomer,energy
C=C1[SiH2]CC1Br,0.00
[SiH3]CC=C=CBr,0.76 ± 0.02
C#CC([SiH3])CBr,0.76 ± 0.02
C#CC(Br)C[SiH3],0.81 ± 0.02
[SiH3]CC1C=C1Br,1.66 ± 0.02
C1[SiH2]CC2[Br+][C-]12,2.05 ± 0.02

isomer,energy
NC(=O)C(Br)CO,0.00
N=C(O)C(Br)CO,0.63 ± 0.02
N/C(O)=C(\Br)CO,0.96 ± 0.02
N[C@]1(O)OC[C@@H]1Br,1.21 ± 0.02

isomer,energy
C=C1N=C(/C(Cl)=C/C)C1C,0.00
C#CC(C)C(=N)/C(Cl)=C/C,0.33 ± 0.03
C#C[C@H](C)C1=C(Cl)[C@@H](C)N1,1.11 ± 0.03

isomer,energy
NC(=O)CC(Br)C(F)(F)F,0.00
N=C(O)CC(Br)C(F)(F)F,0.53 ± 0.03
NC(=O)CC(F)C(F)(F)Br,0.60 ± 0.03
N/C(O)=C\C(Br)C(F)(F)F,0.88 ± 0.03
N[C@]1(O)C[C@@]1(Br)C(F)(F)F,1.73 ± 0.03

isomer,energy
COC(=O)CCBr,0.00
COCCC(=O)Br,0.69 ± 0.02
CO/C(O)=C/CBr,1.09 ± 0.02
OC1(CCBr)CO1,1.26 ± 0.02

isomer,energy
C#CN=C=C=C=O,0.00
C#CC1=NC1=C=O,1.54 ± 0.02
O=C1C#CN=C=C1,2.86 ± 0.03

isomer,energy
N[C@]12C=N[C@](CF)(CN1)C2,0.00
C=NC1(N)CN=C(CF)C1,0.26 ± 0.03
C=NC1(N)CN/C(=C/F)C1,0.61 ± 0.03
C=NC(=N)C/N=C(\C)CF,0.79 ± 0.03
C=NC(=N)C/C(CF)=N\C,0.85 ± 0.03
CN1[C@]2(CF)C[C@@]1(N)C=N2,1.39 ± 0.03
C=[NH+]C1(N)C[N-]/C(=C\F)C1,2.68 ± 0.03

isomer,energy
CC1NSNC1=O,0.00
CC1NSN=C1O,0.17 ± 0.02
CCNSN=C=O,0.18 ± 0.02
C=C/C(O)=N\SN,0.64 ± 0.02
C/C=N/S/N=C/O,0.74 ± 0.02
CC(=N)C(O)N=S,1.43 ± 0.09

isomer,energy
OCC(Br)c1ccncc1,0.00
Br[C@H]1CO[C@@H]2CN=CC=C12,1.12 ± 0.03
Br[C@H]1CO[C@@H]2C=NC=C[C@@H]12,1.39 ± 0.03
Br[C@H]1CO[C@H]2C=NC=C[C@H]12,1.39 ± 0.03
Br[C@H]1CO[C@]12C=CN=CC2,1.77 ± 0.03
Br[C@H]1CO[C@@]12C=CN=CC2,1.80 ± 0.03

isomer,energy
C=C/N=C(\C)C(N)Br,0.00
CC/N=C(/C)C(=N)Br,0.02 ± 0.02
C/C=N\C(C)=C(/N)Br,0.20 ± 0.02
C=C/N=C(/C)C(N)Br,0.21 ± 0.02
C/C=N\C(C)(Br)C=N,0.24 ± 0.02